Addition: 15 computed examples (gas phase, no zero-point energy; relative to separate molecules; closed-shell steps only)

reaction energy in kcal/mol
CC(=O)/C=C/C(F)(F)F.c1ccoc1 | C/C(O)=C/C(c1ccco1)C(F)(F)F | -18 ± 1
C=CC(=O)CCC.OO | C=CC(O)(CCC)OO | -11 ± 1
C#N.CC(=O)/C=C/CCl | CC(=O)C(C=N)/C=C/Cl | -6 ± 1
C=C=CC(O)=S.CC(S)CNN | C=C=C[C@@H](O)SS[C@@H](C)CNN | -13 ± 1
C=C=C=C.O=CC(=O)CO | C#CC(=C)C(O)C(=O)CO | -28 ± 1
C=CC(=C)C.CC(=O)/C=C/O | C=C(C)CCO/C=C/C(C)=O | -13 ± 1
C=P.CC(=O)/C=C/NC(C)=O | CPO/C(C)=N\C=C\C(C)=O | -16 ± 1
C#CCC(=O)C=C.[SiH4] | C#CC/C(O)=C/C[SiH3] | -22 ± 1
Br.CC(=O)/C=C\B(O)O | C/C(=C/CB(O)O)OBr | 23 ± 1
BC.CC(=O)/C=C/P(C)C | CBC(CC(C)=O)P(C)C | -32 ± 1
BO.CC(=O)/C=C/c1ccncc1 | C/C(=C\Cc1ccncc1)OBO | -48 ± 1
C#[N+][O-].C=CC(=O)CC(F)(F)F | O=[N+]=CC/C=C(\[O-])CC(F)(F)F | 6 ± 2
BO.C=CC(=O)CC(C)=O | BOCCC(=O)CC(C)=O | -14 ± 1
C1=CCC=C1.C=CC/C=C/C(C)=O | C=CC/C=C/C(=C)OC1C=CCC1 | -2 ± 1
C#CCC(=O)C=C.CCO | C#CC/C(O)=C/CCCO | -13 ± 1